Calculated reactions, lowest barriers found (electronic energies, gas phase; machine-learned potential, ±0.6 kcal/mol)

CN(C#CC#N)N=S
- CS/N=N/C#CC#N: barrier 48.5 kcal/mol, energy change -7.4 kcal/mol